Ring opening, calculated (gas phase, electronic energies; closed-shell steps only)

(barrier, reaction energy; eV)
- CCC1=C(C)C(C)C1=C=N → C/C=C(\C)C(=C=C=N)CC: 1.64 ± 0.03, +0.20 ± 0.03
- O/N=C(\SN=S)N1SS1 → O/N=C(/N=S=S)SN=S: 1.43 ± 0.10, -0.79 ± 0.09
- N#CC#C/N=C1\BN1 → N#CC#C[N+]#C[BH-]=N: 1.08 ± 0.02, +0.80 ± 0.02
- C1CSC2(C1)CN2 → [CH2-]/[NH+]=C1\CCCS1: 1.86 ± 0.02, +0.93 ± 0.02
- CCN/C=N/N1CS1 → C=S=N/N=C/NCC: 1.94 ± 0.02, +0.37 ± 0.02
- C[Si@@H]1N2[C@H](Br)N=N[C@@]21C → C[SiH-]N1C(C)=[N+]=NC1Br: 1.48 ± 0.09, +0.50 ± 0.09
- C=C(C)C1=COC1(C)CC → C=C(C)/C(C=O)=C(\C)CC: 1.25 ± 0.02, -0.65 ± 0.02
- C[C@@H]1N[C@]1(O)F → C[CH-]/[NH+]=C(\O)F: 2.39 ± 0.02, +1.42 ± 0.02
- CC1=CCC1C(C)(C)F → C=C/C(C)=C/C(C)(C)F: 1.64 ± 0.03, -0.25 ± 0.03
- C=CN1C2CSN1C2 → C=C[N-]C1CN=[S+]C1: 0.69 ± 0.02, +0.07 ± 0.09